Calculated reaction path (gas phase, electronic energies; ±0.7 kcal/mol)

C[C@@H]1CCCO[C@@]1(Cl)CO → CC1CCCO/C1=C\O.Cl (loss of hydrogen chloride)

Start (Å)
C -0.88 -0.20 2.03
C -0.17 -0.48 0.71
C 1.35 -0.44 0.88
C 2.05 -0.72 -0.44
C 1.53 0.23 -1.50
O 0.11 0.16 -1.61
C -0.60 0.42 -0.46
Cl -0.35 2.19 0.02
C -2.08 0.29 -0.80
O -2.49 1.11 -1.86
H -1.95 -0.33 1.96
H -0.67 0.81 2.37
H -0.51 -0.89 2.78
H -0.44 -1.49 0.37
H 1.64 -1.16 1.64
H 1.64 0.55 1.25
H 1.85 -1.75 -0.76
H 3.13 -0.60 -0.35
H 1.81 1.26 -1.27
H 1.89 -0.02 -2.49
H -2.66 0.48 0.10
H -2.25 -0.74 -1.12
H -2.22 2.01 -1.64

Saddle point (Å), 34.5 kcal/mol above the start
C -1.06 -0.69 1.80
C -0.19 -0.85 0.56
C 1.27 -0.51 0.85
C 2.09 -0.58 -0.43
C 1.52 0.39 -1.42
O 0.08 0.24 -1.61
C -0.69 -0.09 -0.63
Cl -0.40 2.77 0.37
C -1.99 0.48 -0.67
O -2.42 1.08 -1.84
H -2.07 -1.06 1.65
H -1.11 0.36 2.09
H -0.62 -1.25 2.61
H -0.23 -1.90 0.23
H 1.65 -1.21 1.60
H 1.32 0.50 1.27
H 2.07 -1.60 -0.84
H 3.13 -0.32 -0.25
H 1.63 1.43 -1.08
H 1.93 0.28 -2.42
H -1.52 1.36 0.04
H -2.78 -0.03 -0.14
H -1.89 1.89 -1.94

Product (Å), 12.4 kcal/mol from the start
C -1.13 -0.94 1.74
C -0.24 -0.96 0.50
C 1.19 -0.55 0.84
C 2.04 -0.48 -0.43
C 1.39 0.44 -1.43
O 0.05 0.02 -1.73
C -0.76 -0.11 -0.62
Cl -0.32 3.23 0.79
C -1.97 0.46 -0.70
O -2.37 1.18 -1.78
H -2.13 -1.31 1.53
H -1.22 0.08 2.13
H -0.69 -1.56 2.52
H -0.20 -1.99 0.12
H 1.62 -1.25 1.55
H 1.18 0.44 1.32
H 2.14 -1.48 -0.86
H 3.04 -0.11 -0.20
H 1.36 1.46 -1.05
H 1.91 0.44 -2.39
H -0.80 2.13 0.32
H -2.72 0.37 0.07
H -1.65 1.15 -2.42

Bond lengths, start to saddle to product (Å; atoms in order): C7–Cl8 1.86, 3.05, 3.65; C9–H21 1.09, 1.23, 2.28; Cl8–H21 2.88, 1.83, 1.29